Calculated start, saddle point and product (gas phase, no zero-point energy; ±3 kJ/mol)

OCCC[CH+]c1ccncc1 → [OH+]=CCCCc1ccncc1 ([1,4] hydrogen shift)

Start (Å)
C 0.4 -0.9 -0.2
C 1.5 -0.1 -0.7
C -1.0 -0.7 -0.5
C -1.5 0.3 -1.4
C -2.8 0.4 -1.6
N -3.7 -0.4 -1.0
C -3.3 -1.4 -0.2
C -1.9 -1.5 0.1
C 2.5 0.3 0.4
C 1.8 1.3 1.4
O 2.7 1.5 2.4
H 0.6 -1.7 0.5
H 1.2 0.7 -1.4
H 2.1 -0.9 -1.3
H -0.8 1.0 -1.9
H -3.2 1.1 -2.3
H -4.0 -2.0 0.2
H -1.6 -2.3 0.8
H 2.8 -0.6 1.0
H 3.4 0.7 0.0
H 1.5 2.2 0.8
H 0.9 0.8 1.8
H 2.4 2.3 2.9

Saddle point (Å), 23 kJ/mol above the start
C 0.4 -0.7 -0.0
C 1.6 -0.2 -0.9
C -0.9 -0.5 -0.3
C -1.4 0.4 -1.3
C -2.8 0.5 -1.5
N -3.7 -0.2 -0.9
C -3.2 -1.1 0.0
C -1.9 -1.3 0.4
C 2.6 0.2 0.2
C 1.8 1.0 1.2
O 2.3 1.0 2.4
H 0.7 -1.5 0.6
H 1.3 0.6 -1.5
H 1.9 -1.0 -1.5
H -0.7 1.1 -1.8
H -3.2 1.2 -2.2
H -4.0 -1.7 0.5
H -1.6 -2.0 1.1
H 3.0 -0.6 0.7
H 3.4 0.8 -0.2
H 1.4 1.9 0.8
H 0.8 0.3 1.1
H 1.9 1.8 2.9

Product (Å), -51 kJ/mol from the start
C 0.1 -0.1 0.7
C 1.2 -0.1 -0.3
C -1.2 -0.4 -0.1
C -1.9 0.7 -0.7
C -3.0 0.4 -1.4
N -3.6 -0.9 -1.5
C -2.9 -1.8 -0.9
C -1.7 -1.6 -0.1
C 2.6 0.0 0.4
C 2.7 1.4 0.9
O 2.9 1.5 2.2
H 0.2 -0.9 1.4
H 1.1 0.6 -1.1
H 1.3 -1.1 -0.8
H -1.5 1.7 -0.7
H -3.6 1.1 -1.9
H -3.4 -2.8 -1.0
H -1.3 -2.5 0.4
H 2.8 -0.7 1.1
H 3.4 0.0 -0.4
H 2.6 2.3 0.3
H 0.0 0.9 1.1
H 2.9 2.5 2.5

Bond lengths, start to saddle to product (Å; atoms in order): C10–H22 1.10, 1.21, 2.72; C1–H22 2.64, 1.57, 1.10


COCC(F)C=[N+](C)C → C/[O+]=C/C(F)CN(C)C ([1,3] hydrogen shift)

Start (Å)
C -0.7 -1.1 0.9
C -1.1 -0.4 -0.3
N -0.4 -0.4 -1.4
C -0.9 0.4 -2.6
C 0.9 -1.1 -1.6
F -1.9 -1.2 1.6
H -0.4 -2.1 0.7
H -2.0 0.2 -0.3
H -1.0 -0.3 -3.4
H -0.1 1.1 -2.8
H -1.8 0.9 -2.4
H 0.8 -1.7 -2.5
H 1.0 -1.7 -0.8
H 1.6 -0.3 -1.7
C 0.3 -0.3 1.7
O 0.0 1.1 1.4
C 0.8 1.9 2.3
H 0.2 -0.5 2.8
H 1.3 -0.6 1.4
H 0.5 1.8 3.3
H 1.9 1.8 2.1
H 0.5 2.9 2.0

Saddle point (Å), 209 kJ/mol above the start
C -0.9 -0.8 0.9
C -0.5 -0.1 -0.4
N -0.1 -0.7 -1.6
C 0.3 0.1 -2.6
C 0.5 -2.0 -1.5
F -2.2 -0.9 1.2
H -0.4 -1.8 1.0
H -1.2 0.8 -0.5
H 0.1 -0.4 -3.6
H 1.4 0.4 -2.5
H -0.3 1.1 -2.6
H 0.4 -2.4 -2.5
H -0.1 -2.7 -0.9
H 1.5 -2.0 -1.2
C -0.1 0.2 1.6
O -0.7 1.2 2.1
C -0.0 2.3 2.7
H 0.9 -0.0 2.1
H 0.4 0.5 0.2
H 0.9 1.9 3.2
H 0.2 3.0 2.0
H -0.7 2.7 3.5

Product (Å), 143 kJ/mol from the start
C -0.6 -0.3 0.6
C 0.2 0.1 -0.6
N -0.1 -0.8 -1.7
C 0.0 -0.1 -3.0
C 0.7 -2.0 -1.6
F -2.0 -0.1 0.4
H -0.5 -1.4 0.8
H -0.1 1.1 -0.9
H -0.3 -0.8 -3.7
H 1.0 0.2 -3.2
H -0.7 0.7 -3.0
H 0.4 -2.7 -2.4
H 0.6 -2.5 -0.7
H 1.8 -1.8 -1.8
C -0.2 0.4 1.8
O -1.0 1.2 2.4
C -0.6 2.0 3.6
H 0.8 0.3 2.2
H 1.3 0.1 -0.3
H 0.4 1.7 3.8
H -0.6 3.0 3.3
H -1.3 1.8 4.3

Changing bonds at start, saddle and product (Å; atoms numbered as listed): C15–H19 1.10, 1.57, 2.62; C2–H19 2.96, 1.31, 1.10